Partners for N#C/C=C\N: lowest computed barriers found (gas phase, electronic energies; relative to separate molecules; machine-learned potential)

| partner | products | barrier (kJ/mol) | reaction energy (kJ/mol) |
|---|---|---|---|
| formonitrile oxide | N/C=C\c1ncno1 | 51 ± 2 | -242 ± 2 |
| aniline | N#C[C@H]1[C@@H]2C=C[C@@H](C(N)=C2)[C@H]1N | 164 ± 4 | +44 ± 4 |
| imidazole | N#CC[C@H](N)[C@@H]1C=NC=N1 | 155 ± 3 | +11 ± 3 |
| silane | N/C=C\C=N\[SiH3] | 209 ± 2 | -104 ± 2 |
| hydrazine | N#CCC(N)NN | 163 ± 2 | -69 ± 2 |
| 1-methoxybutadiene | C=CC[C@H](OC)[C@H](C#N)C=N | 166 ± 3 | -42 ± 3 |
| phenol | N=C(/C=C\N)C1C=CC=CC1=O | 122 ± 4 | +39 ± 4 |
| 1,3-butadiene | N#C[C@H]1CC=CC[C@H]1N | 116 ± 3 | -146 ± 3 |
| furan | N#C[C@H](C=N)[C@@H]1C=COC1 | 184 ± 3 | +9 ± 3 |
| phosphaethene | CPC(C#N)C=N | 67 ± 2 | -94 ± 2 |